Calculated reaction energies (gas phase, electronic energies; reactants and products apart; closed-shell steps only; machine-learned potential)

# CC(C)=NC1(C)CN1

| product | reaction energy (kcal/mol) | kind |
|---|---|---|
| CC1=NC(C)(C)NC1 | -29.2 ± 0.6 | [1,3] shift of a group |
| C=C(CN)N=C(C)C | -9.9 ± 0.6 |  |
| C=C(C)NC1(C)CN1 | +3.2 ± 0.6 | [1,3] hydrogen shift |
| C/N=C(\C)N=C(C)C | -14.5 ± 0.6 |  |
| C.C=C(C)/N=C1/CN1 | +31.5 ± 0.6 | loss of methane |

# CS[SiH3].NOC1C=C1F

| product | reaction energy (kcal/mol) | kind |
|---|---|---|
| CS[SiH2][C@H]1[C@H](F)[C@@H]1ON | -56.2 ± 0.6 | addition |

# C=CC(CC)CCBr

| product | reaction energy (kcal/mol) | kind |
|---|---|---|
| C/C=C/CC.C=CBr | +25.6 ± 0.6 |  |
| Br.C=CC(C=C)CC | +22.1 ± 0.6 | loss of hydrogen bromide |
| C/C=C/CCBr.C=C | +24.9 ± 0.6 | loss of ethylene |
| C/C=C\CC.C=CBr | +26.7 ± 0.6 |  |
| C/C=C\CCBr.C=C | +25.7 ± 0.6 | loss of ethylene |
| CC[C@H]1CCC[C@H]1Br | -18.1 ± 0.6 |  |
| C=C/C=C/CBr.CC | +18.9 ± 0.6 | loss of ethane |
| CC[C@H]1[C@H](C)[C@@H]1CBr | +3.7 ± 0.6 |  |
| C[C@H]1CC[C@@H]1CCBr | +1.8 ± 0.6 |  |

# SC1=COPC1

| product | reaction energy (kcal/mol) | kind |
|---|---|---|
| SC1C=[O+][P-]C1 | +30.0 ± 2.0 | hydrogen shift |
| S=C1COPC1 | -0.4 ± 0.4 | [1,3] hydrogen shift |
| O=C/C(S)=C\P | +17.2 ± 0.4 |  |
| [SH+]=C1CO[P-]C1 | +41.0 ± 2.0 | hydrogen shift |
| S=C1CP2OC12.[H][H] | +46.5 ± 0.4 | loss of hydrogen |

# [CH2+]/C(C)=C1/CC1CO

| product | reaction energy (kcal/mol) | kind |
|---|---|---|
| C=C(C)[C@H]1C[C@@H]1C=[OH+] | -27.9 ± 0.3 | [1,3] hydrogen shift |

# CC(O)C(C)(C)CO

| product | reaction energy (kcal/mol) | kind |
|---|---|---|
| C=CC(C)(C)CO.O | +16.4 ± 0.3 | loss of water |
| CC(=O)C(C)(C)CO.[H][H] | +19.7 ± 0.3 | loss of hydrogen |
| C=C(C)C(C)O.CO | +27.0 ± 0.3 | loss of methanol |
| CC(C)CO.CC=O | +15.8 ± 0.3 | loss of acetaldehyde |
| C=O.CC(C)C(C)O | +21.3 ± 0.3 | loss of formaldehyde |

# CN1CC(ON)O1

| product | reaction energy (kcal/mol) | kind |
|---|---|---|
| C=NC.NOC=O | -38.3 ± 0.5 | retro-[2+2] cycloaddition |

# FCC#CBr

| product | reaction energy (kcal/mol) | kind |
|---|---|---|
| C=C=C(F)Br | -2.8 ± 0.4 | [1,3] shift of a group |
| FC1=C(Br)C1 | +18.2 ± 0.4 |  |

# CCSC(Cl)(CC)CN

| product | reaction energy (kcal/mol) | kind |
|---|---|---|
| CC[C-](CN)[S+](Cl)CC | +28.4 ± 0.6 | [1,2] shift of a group |
| CCS/C(=C/N)CC.Cl | +12.6 ± 0.6 | loss of hydrogen chloride |
| CCC(CC)(CN)SCl | +3.8 ± 0.6 |  |
| CCNCC(S)(Cl)CC | +5.3 ± 0.6 |  |
| C=N.CCSC(Cl)CC | +23.9 ± 0.6 |  |

# C=C=C=N/N=C1/CN1

| product | reaction energy (kcal/mol) | kind |
|---|---|---|
| C=C=C=NN1CC1=N | +1.4 ± 0.6 | [1,3] shift of a group |
| C=C=C=N/N=[C-]\[NH+]=C | +28.9 ± 0.6 | ring opening |
| C=C=C=NN=C=NC | -18.3 ± 0.6 |  |

# CCSC(C)(F)CP

| product | reaction energy (kcal/mol) | kind |
|---|---|---|
| C=C(CP)SCC.F | +13.6 ± 0.6 | loss of hydrogen fluoride |
| CCS/C(C)=C\P.F | +12.9 ± 0.6 | loss of hydrogen fluoride |
| CCS/C(C)=C/P.F | +12.6 ± 0.6 | loss of hydrogen fluoride |
| C=C(C)F.CCSP | +12.6 ± 0.6 |  |
| CCSC(C)(P)CF | +4.5 ± 0.6 |  |
| C/C(F)=C/P.CCS | +21.5 ± 0.6 |  |
| C=C(F)CP.CCS | +23.6 ± 0.6 |  |
| C=P.CCSC(C)F | +26.0 ± 0.6 |  |

# BN/C(C)=N/N.FC([SiH3])S

| product | reaction energy (kcal/mol) | kind |
|---|---|---|
| C/C(=N\N)NBF.[SiH3]CS | -50.8 ± 0.7 |  |
| C/C(=N\N)NBS.FC[SiH3] | -27.5 ± 0.7 |  |